Computed barriers and reaction energies (gas phase, no zero-point energy; products apart; closed-shell steps only; ±0.5 kcal/mol)

reactant: CSS/[N:1]=C(\N)[CH3:2]
product: CSS[NH:1]C(N)=[CH2:2]
bonds: broken C2–H3; formed N1–H3
reaction energy: 10.4 kcal/mol
barrier: 61.7 kcal/mol

reactant: CS[S:1]/N=C(/C)[NH2:2]
product: CS[SH+:1]/N=C(/C)[NH-:2]
bonds: broken N2–H3; formed S1–H3
reaction energy: 33.6 kcal/mol
barrier: 63.3 kcal/mol

reactant: CSS/N=[C:1](/[CH3:2])[NH2:3]
product: CSSN=[C:1]=[NH:3].[CH4:2]
bonds: broken C1–C2, N3–H4; formed C2–H4
reaction energy: 26.1 kcal/mol
barrier: 102.2 kcal/mol